Calculated start, saddle point and product (electronic energies, gas phase; from a machine-learned potential, ±2 kJ/mol)

CC1=CC(C)=C(C#N)C(C)N1 → CC1=CC(C)=N[C@@H](C)[C@@H]1C#N ([1,5] hydrogen shift)

23
reactant, positions in Å
C 2.29 -1.85 -0.63
C 1.09 -1.00 -0.40
C 0.19 -0.68 -1.36
C -0.81 0.33 -1.09
C -1.51 0.97 -2.26
C -1.03 0.70 0.19
C -1.95 1.73 0.53
N -2.71 2.55 0.85
C -0.36 -0.06 1.32
C -0.24 0.72 2.61
N 0.97 -0.44 0.85
H 2.34 -2.17 -1.67
H 2.27 -2.74 0.00
H 3.20 -1.30 -0.40
H 0.31 -1.06 -2.36
H -0.78 1.44 -2.92
H -2.02 0.20 -2.84
H -2.23 1.71 -1.94
H -0.95 -0.97 1.51
H 0.30 1.65 2.44
H -1.23 0.97 3.00
H 0.29 0.14 3.36
H 1.58 -0.81 1.56

23
transition state, 205 kJ/mol above the reactant
C 2.23 -1.93 -0.60
C 0.98 -1.18 -0.26
C -0.01 -0.93 -1.22
C -0.71 0.26 -1.06
C -1.40 0.94 -2.20
C -0.62 0.87 0.23
C -1.29 2.11 0.48
N -1.82 3.12 0.69
C -0.42 -0.14 1.33
C -0.40 0.42 2.73
N 0.96 -0.53 0.93
H 2.27 -2.20 -1.65
H 2.31 -2.83 0.01
H 3.09 -1.31 -0.35
H -0.00 -1.44 -2.17
H -0.87 1.86 -2.45
H -1.42 0.30 -3.08
H -2.42 1.22 -1.94
H -1.10 -1.00 1.24
H 0.30 1.25 2.80
H -1.39 0.78 3.01
H -0.09 -0.35 3.43
H 0.83 0.75 0.44

23
product, 15 kJ/mol relative to the reactant
C 2.07 -2.27 -0.51
C 0.99 -1.29 -0.18
C 0.25 -0.69 -1.31
C -0.47 0.42 -1.14
C -1.17 1.14 -2.24
C -0.47 1.01 0.26
C -1.67 1.82 0.51
N -2.63 2.43 0.70
C -0.36 -0.10 1.32
C -0.21 0.47 2.72
N 0.75 -1.01 1.04
H 1.65 -3.13 -1.03
H 2.57 -2.59 0.39
H 2.80 -1.82 -1.19
H 0.35 -1.14 -2.29
H -0.83 2.17 -2.30
H -0.99 0.65 -3.19
H -2.25 1.18 -2.05
H -1.28 -0.70 1.27
H 0.71 1.06 2.78
H -1.05 1.10 2.98
H -0.13 -0.35 3.43
H 0.39 1.68 0.36

Bond lengths, start to saddle to product (Å; atoms in order): N11–H23 1.01, 1.38, 2.80; C6–H23 3.31, 1.47, 1.10


OC1CC=N1 → C=C/N=C/O (ring opening)

10
reactant, positions in Å
O 1.49 -0.83 0.76
C 0.60 0.20 0.52
C -0.11 0.29 -0.87
C -1.31 0.19 0.02
N -0.74 0.05 1.17
H 1.01 -1.66 0.72
H 1.08 1.12 0.83
H 0.07 -0.58 -1.50
H 0.02 1.20 -1.45
H -2.38 0.24 -0.15

10
transition state, 97 kJ/mol above the reactant
O 1.58 -0.86 0.98
C 0.62 0.04 0.71
C -0.28 0.38 -1.10
C -1.24 0.30 -0.06
N -0.69 -0.23 1.02
H 1.15 -1.72 1.06
H 0.98 1.05 0.80
H 0.16 -0.56 -1.40
H -0.30 1.14 -1.87
H -2.27 0.66 -0.07

10
product, -66 kJ/mol relative to the reactant
O 1.44 -1.04 1.79
C 0.76 -0.25 0.95
C -0.53 0.63 -1.53
C -1.04 0.35 -0.33
N -0.43 -0.51 0.61
H 0.86 -1.78 2.02
H 1.33 0.61 0.63
H 0.41 0.21 -1.86
H -1.07 1.27 -2.21
H -2.01 0.72 -0.03

Changing bonds at start, saddle and product (Å; atoms numbered as listed): C2–C3 1.56, 2.04, 2.93